Isomers by computed energy, kcal/mol (gas phase, no zero-point energy; best shapes found)

| isomer | energy |
|---|---|
| O=C1C=COC1 | 0.0 |
| Oc1ccoc1 | 5.3 ± 0.2 |
| C=C=C(O)C=O | 27.3 ± 0.3 |

| isomer | energy |
|---|---|
| CC1=CNC(C)(C)NS1 | 0.0 |
| CC(C)=NS/C(C)=C\N | 6.8 ± 0.6 |
| CC(C)=N/C=C(/C)SN | 11.3 ± 0.6 |
| CC1[C]NC(C)(C)NS1 | 34.7 ± 0.7 |

| isomer | energy |
|---|---|
| O=C[C@@H]1C[C@@H](Cl)S[SiH2]1 | 0.0 |
| O=C[C@@H]1C[C@H](Cl)S[SiH2]1 | 2.0 ± 0.6 |
| O=C=CCC(Cl)S[SiH3] | 28.1 ± 0.6 |

| isomer | energy |
|---|---|
| O=C1C=NOC(OCO)C1 | 0.0 |
| O=C1C[C@@H]2OCO[C@H]1NO2 | 6.3 ± 0.7 |
| [O-]C1=C=[NH+]OC(OCO)C1 | 39.0 ± 0.7 |

| isomer | energy |
|---|---|
| CN1C=CCNC1 | 0.0 |
| C=NCN/C=C\C | 11.3 ± 0.5 |
| C=NCN/C=C/C | 12.0 ± 0.5 |
| C=CC1NCN1C | 26.2 ± 0.5 |

| isomer | energy |
|---|---|
| C/C=C1C=C/1OC | 0.0 |
| COC1=CC(C)=C1 | 0.9 ± 0.3 |
| COC1=C2[C@@H]1[C@H]2C | 14.9 ± 0.3 |